Easiest reactions found, calculated (electronic energies, gas phase; products apart; closed-shell steps only; from a machine-learned potential, ±0.6 kcal/mol)

From O=CC1CC=CC(=O)C1
→ C=CC1OC=CCC1=O: Ea = 58 kcal/mol, ΔE = +23 kcal/mol
→ O=C1C[C@@H]2C=C[C@H]1OC2: Ea = 67 kcal/mol, ΔE = +11 kcal/mol
→ C=CC=C=O.C=CC=O: Ea = 68 kcal/mol, ΔE = +49 kcal/mol
→ O=CC1C=C(O)C=CC1: Ea = 69 kcal/mol, ΔE = +12 kcal/mol
→ O=CC1CC=C=C(O)C1: Ea = 73 kcal/mol, ΔE = +51 kcal/mol
→ C1=C2C[C@@H]3C[C@H]1O[C@@H]3O2: Ea = 78 kcal/mol, ΔE = +72 kcal/mol

From CC12CB1/C2=[O+]/[BH-]1CSC1=O
→ C[C@@]12CB1[C@@H]2OB1CSC1=O: Ea = 26 kcal/mol, ΔE = -7 kcal/mol
→ CC12CB1/C2=[O+]/[BH-]1CS1.[C-]#[O+]: Ea = 42 kcal/mol, ΔE = +7 kcal/mol
→ CC12CB1/C2=[O+]/[BH-](C=O)C=S: Ea = 76 kcal/mol, ΔE = +20 kcal/mol

From C=C(C)CC1(O)C=NC1
→ C=N/C=C(/O)CC(=C)C: Ea = 29 kcal/mol, ΔE = -11 kcal/mol
→ C=C(C)C.O=C1C=NC1: Ea = 40 kcal/mol, ΔE = +12 kcal/mol
→ C=C1C[C@@H]2NC[C@]2(O)C1: Ea = 45 kcal/mol, ΔE = -14 kcal/mol

From CC(C)(C)C1CC=CC(=O)C1
→ CC(/C=C\C=C=O)C(C)(C)C: Ea = 104 kcal/mol, ΔE = +25 kcal/mol

From SC1CC=N[C]O1
→ C1=N[C@@H]2O[C@H](C1)S2: Ea = 24 kcal/mol, ΔE = -37 kcal/mol
→ S[C@@]12CC=N[C@@H]1O2: Ea = 31 kcal/mol, ΔE = -37 kcal/mol
→ SC1C=CN=CO1: Ea = 43 kcal/mol, ΔE = -52 kcal/mol

From C=C=C(N)[C@@](C)(O)[C@@H](C)N
→ C=CC(=N)[C@@](C)(O)[C@@H](C)N: Ea = 54 kcal/mol, ΔE = -19 kcal/mol
→ C=C(O)C(C)N.CC#CN: Ea = 66 kcal/mol, ΔE = +24 kcal/mol
→ CC1=C([NH-])[C@@](C)(O)[C@@H](C)[NH2+]1: Ea = 70 kcal/mol, ΔE = +8 kcal/mol
→ C=C=C(N)C(C)=O.CCN: Ea = 93 kcal/mol, ΔE = +10 kcal/mol